[1,2] hydrogen shift, calculated (gas phase, electronic energies; closed-shell steps only)

reaction energy, barrier in kcal/mol
CSCN1CSC=N1 | CSCN1CS[C]N1 | 30.2 ± 0.6 | 70.8 ± 0.6
C=CC([SiH3])N=C | C=C[C-]([SiH3])[NH+]=C | 17.4 ± 0.4 | 62.6 ± 0.5
CC(C)COC#CN | CC(C)CO[C]C=N | 20.5 ± 0.6 | 75.6 ± 0.6
C=C1C=C=CNC1 | C=C1C=C[C]NC1 | -13.1 ± 0.5 | 63.3 ± 0.6
CCc1n[c-][nH]c1[NH2+]C1CCCP1 | CCc1ncn[c-]1[NH2+]C1CCCP1 | -54.6 ± 1.0 | 33.4 ± 1.0
ClCC=C1NN1 | ClC/C=C1\[N-][NH2+]1 | 16.9 ± 0.4 | 44.0 ± 0.4
C#CC1CN=CC1(C)C | C#CC1C=[NH+][CH-]C1(C)C | 38.1 ± 0.6 | 76.5 ± 0.6
CC[C@@]1(OC)N[C@H](Cl)C=C1C | CCC1(OC)[NH2+]C(Cl)=C[C-]1C | 50.6 ± 0.8 | 100.3 ± 0.8
O=C1C=C[SiH2]N1 | [O-]C1=CC[SiH]=[NH+]1 | 46.4 ± 2.0 | 64.9 ± 0.4
CC1(C)CCN=CN1 | CC1(C)CCN[C]N1 | 23.1 ± 0.6 | 71.4 ± 0.6
[O-][n+]1snc2c1C=NC2F | [O-]n1snc2c(F)[nH+]cc1-2 | 8.8 ± 0.7 | 55.0 ± 0.7
CC(C)(S/C=C\F)C1=[S+][BH2-]1 | CC(C)(S/C=C\F)C1BS1 | -17.8 ± 0.7 | 30.8 ± 0.7